Easiest reactions found, calculated (electronic energies, gas phase; reactants and products apart; machine-learned potential, ±0.8 kcal/mol)

**C/C(CN)=N/O.O=C1CCPC1**
1. C=C(CN)N(O)C1(O)CCPC1; barrier 40 kcal/mol; ΔE = 5 kcal/mol  (addition)
2. C/C(=C/N)N(O)C1(O)CCPC1; barrier 43 kcal/mol; ΔE = -1 kcal/mol  (addition)
3. C[C@@](CN)(N=O)O[C@@H]1CCPC1; barrier 55 kcal/mol; ΔE = 13 kcal/mol  (addition)
4. C[C@@](CN)(N=O)O[C@H]1CCPC1; barrier 60 kcal/mol; ΔE = 13 kcal/mol  (addition)
5. CC(CN)(NO)P1CCC(=O)C1; barrier 72 kcal/mol; ΔE = -9 kcal/mol  (addition)

* * *

**CCOC(=N)Br.O=C(CP)CCl**
1. CCOC(N)(Br)O/C(=C\P)CCl; barrier 34 kcal/mol; ΔE = 2 kcal/mol  (addition)
2. CCOC(N)(Br)O/C(=C/Cl)CP; barrier 37 kcal/mol; ΔE = 4 kcal/mol  (addition)
3. Br.CCOC(=N)PCC(=O)CCl; barrier 56 kcal/mol; ΔE = -5 kcal/mol
4. CCOC(Br)NPCC(=O)CCl; barrier 72 kcal/mol; ΔE = -19 kcal/mol  (addition)

* * *

**CC[SiH](C)S.C[C@@]1(P)N[C@@H]1N**
1. CC(N)(P)C=N.CC[SiH](C)S; barrier 13 kcal/mol; ΔE = -13 kcal/mol

* * *

**COCPC(C)(O[SiH3])SC**
1. C=PC(C)(O[SiH3])SC.CO; barrier 52 kcal/mol; ΔE = 16 kcal/mol  (loss of methanol)
2. COC/P=C(/C)SC.O[SiH3]; barrier 53 kcal/mol; ΔE = 10 kcal/mol
3. COC/P=C(\C)O[SiH3].CS; barrier 54 kcal/mol; ΔE = 19 kcal/mol  (loss of methanethiol)
4. C=C(PCOC)SC.O[SiH3]; barrier 56 kcal/mol; ΔE = 13 kcal/mol
5. COC/P=C(\C)SC.O[SiH3]; barrier 59 kcal/mol; ΔE = 13 kcal/mol